Calculated reactions, lowest barriers found (gas phase, no zero-point energy; reactants and products apart)

Reactant: Cl[SiH2]Cc1ccccc1.NO
Product: NO[SiH](Cl)Cc1ccccc1.[H][H]
Reaction energy: -19.9 ± 0.8 kcal/mol
Barrier: 23.1 ± 0.8 kcal/mol

Reactant: Cl[SiH2]Cc1ccccc1.NO
Product: N[SiH](Cl)Cc1ccccc1.O
Reaction energy: -72.6 ± 0.8 kcal/mol
Barrier: 66.4 ± 2.1 kcal/mol

Reactant: Cl[SiH2]Cc1ccccc1.NO
Product: ONC1C=CC=C(C[SiH2]Cl)C1
Reaction energy: +13.2 ± 0.8 kcal/mol
Barrier: 67.6 ± 0.8 kcal/mol

Reactant: Cl[SiH2]Cc1ccccc1.NO
Product: ON[C@@H]1C=CC=C[C@H]1C[SiH2]Cl
Reaction energy: +17.2 ± 0.8 kcal/mol
Barrier: 69.7 ± 0.8 kcal/mol

Reactant: FC(F)[SiH2]Cl.c1c[nH]cn1
Product: FC(F)[Si@@H](Cl)[C@H]1C=NCN1
Reaction energy: -1.9 ± 0.7 kcal/mol
Barrier: 36.4 ± 0.7 kcal/mol

Reactant: FC(F)[SiH2]Cl.c1c[nH]cn1
Product: FC(F)[Si@@H](Cl)[C@@H]1N=CCN1
Reaction energy: -0.7 ± 0.7 kcal/mol
Barrier: 37.9 ± 0.7 kcal/mol

Reactant: FC(F)[SiH2]Cl.c1c[nH]cn1
Product: FC(F)[Si@@H](Cl)[C@H]1N=CCN1
Reaction energy: -1.4 ± 0.7 kcal/mol
Barrier: 40.9 ± 0.7 kcal/mol